Calculated reactions (electronic energies, gas phase; closed-shell steps only; ±0.6 kcal/mol)

product, barrier (kcal/mol)

Start: OCCC([S-])Cl
[OH2+][CH-]CC([S-])Cl	81.4  ([1,2] hydrogen shift)

Start: N[C@H]1NC=N[C@]1(O)F
F.NC1NC=NC1=O	36.9  (loss of hydrogen fluoride)
N[C@H]1NC=[NH+][C@]1([O-])F	39.8  ([1,3] hydrogen shift)
[NH3+][C@H]1N=C[N-][C@]1(O)F	43.9  ([1,3] hydrogen shift)
N=C/N=C(/O)C(N)F	50.6
F.NC1N=CN=C1O	53.8  (loss of hydrogen fluoride)
N=CC(O)(F)/N=C\N	61.1
NC1N=CN=C1F.O	67.7  (loss of water)

Start: SCC1=NOCC1Cl
Cl[C@H]1CON[C@]12CS2	45.3
Cl.SCc1ccon1	51.1  (loss of hydrogen chloride)
S/C=C1/NOCC1Cl	75.3  ([1,3] hydrogen shift)
C/C(Cl)=C(/CS)N=O	80.9
C=C(Cl)C(CS)N=O	89.1

Start: CC#COC1NCCC1=O
CC=C=O.O=C1C=NCC1	13.7
CC=C=O.[O-]C1=CC[NH+]=C1	31.1
CC(=C=O)CCC(=O)C=N	63.2
C=NC(OC#CC)C(=C)O	69.0

Start: CON(C)[C@H]1OC[C@@H]1C
C/C=C/N(C)OC.C=O	46.2  (retro-[2+2] cycloaddition)
C=CC.CON(C)C=O	55.9  (retro-[2+2] cycloaddition)
C/N=C1\OCC1C.CO	59.7  (loss of methanol)
C=N[C@H]1OC[C@@H]1C.CO	60.8  (loss of methanol)
COCC(C)/C=N/OC	82.8

Start: CC(C)=C1CCCCO1
C=CCCC(=O)C(C)C	59.0
CC(C)=CCCCC=O	100.3